Easiest reactions found, calculated (gas phase, electronic energies; reactants and products apart; machine-learned potential, ±3 kJ/mol)

Reactions of CNC.NCCC(=O)F
1. CN(C)C(=O)CCN.F; barrier 66 kJ/mol   energy change -43 kJ/mol
2. CCN.CN(C)C(=O)F; barrier 308 kJ/mol   energy change -41 kJ/mol
3. CN(C)F.NCCC=O; barrier 435 kJ/mol   energy change +236 kJ/mol


Reactions of CCCC(=O)F.CNC
1. CCCC(=O)N(C)C.F; barrier 66 kJ/mol   energy change -42 kJ/mol
2. CCCC(O)(F)N(C)C; barrier 114 kJ/mol   energy change -25 kJ/mol  (addition)
3. CCCC(O)(F)CNC; barrier 339 kJ/mol   energy change -45 kJ/mol  (addition)